[2+2] cycloaddition, calculated barrier and reaction energy (gas phase, electronic energies; relative to separate molecules; closed-shell steps only; from a machine-learned potential, ±0.04 eV)

barrier, reaction energy in eV
O=C=C1SC1Cl.S=C=C1C=CO1>>O=C1[C@H]2OC(=C=S)[C@H]2[C@@]12S[C@H]2Cl  0.36  -1.85
B1C=COC1.CN1C=C1N>>CN1[C@H]2[C@H]3OCB[C@H]3[C@]21N  0.56  -1.45
C=C(F)C=N.C[C@]12C=C1[C@H]2F>>C[C@@]12[C@H](F)[C@]13[C@H]2C[C@]3(F)C=N  1.87  -1.64
CON1C=CC1.F/C=C/C1CC1>>CO[N+]12C[CH-]C1C(C1CC1)C2F  2.37  1.75